Calculated barriers (electronic energies, gas phase; relative to separate molecules; ±0.8 kcal/mol)

CCP[C:2](C)=[O:3].COC(C)(N)[SH:1]>>CCP[C@@:2](C)([S:1][C@](C)(N)OC)[OH:3]
broken S1–H4; formed S1–C2, H4–O3
Ea = 39.0 kcal/mol

CCP[C:2](C)=[O:3].COC(C)(S)[NH2:1]>>CCP[C@@:2](C)([NH:1][C@@](C)(S)OC)[OH:3]
broken N1–H4; formed N1–C2, H4–O3
Ea = 39.5 kcal/mol

CCP[C:2](C)=[O:3].COC(C)(N)[SH:1]>>CCP[C@:2](C)([S:1][C@](C)(N)OC)[OH:3]
broken S1–H4; formed S1–C2, H4–O3
Ea = 41.4 kcal/mol

CCP[C:2](C)=[O:3].COC(C)(S)[NH2:1]>>CCP[C@:2](C)([NH:1][C@@](C)(S)OC)[OH:3]
broken N1–H4; formed N1–C2, H4–O3
Ea = 46.8 kcal/mol

CC[PH:4]C(C)=[O:5].C[O:1][C:2](C)(N)[SH:3]>>CC[PH:4](=C(C)[OH:5])[O:1]C.C[C:2](N)=[S:3]
broken O1–C2, S3–H6; formed O1–P4, H6–O5
Ea = 49.2 kcal/mol